Calculated reactions, lowest barriers found (gas phase, no zero-point energy; relative to separate molecules; products apart, ions in contact; ±3 kJ/mol)

product, barrier, reaction energy (kJ/mol)

CN(S)[C@]1(C)C[C@@H]1N
C/N=C(\C)CC=N.S	158	-36
CN(S)C(C)(C)C=N	245	-49
C=NC(=N)Cl.Fc1nsos[nH]c1=S
C=NC(N)(Cl)Sc1nsosnc1F	66	-41
C=C[C@]12O[C@@]1(Cl)NC=C2CF
C=CC1=C(CF)C=[NH+]C1=O.[Cl-]	46	-38
C=CC1=C(CF)CN=C(Cl)O1	264	-64
C=C[C@](C)(CO)[C@@]1(O)CN1
C=CC(C)(CO)C(=O)CN	167	-81
C/C=C(\C)C1(O)CN1.C=O	195	85
C=CC(C)(CO)/C(O)=[NH+]/[CH2-]	225	113
C=CC(C)(CO)C(=O)NC	233	-117
C/C=C(\C)CO.OC1=NC1	261	122
C=CC(C)(CO)/C(O)=N/C	277	-69
C=CC(C)(CO)C1=NC1.O	281	93
C[C@H]1OC[C@]1(C)[C@@]1(O)CN1	308	34
C[C@@]1([C@@]2(O)CN2)CCOC1	331	-30
C[C@@H]1N2C[C@]2(O)[C@@]1(C)CO	354	17